Calculated barriers (gas phase, no zero-point energy; relative to separate molecules; closed-shell steps only)

CN1C(=O)N1C=O

| product | barrier (kcal/mol) | kind |
|---|---|---|
| Cn1ncoc1=O | 12 ± 1 | [1,3] shift of a group |
| C=NC(=O)/N=C\O | 21 ± 1 |  |
| Cn1ocnc1=O | 31 ± 2 | [1,3] shift of a group |
| CN1O/C1=N/C=O | 35 ± 2 | [1,3] shift of a group |

C=CC(Cl)PO.CC(=O)NS

| product | barrier (kcal/mol) | kind |
|---|---|---|
| C=C[C@H](Cl)PO[C@@](C)(O)NS | 31 ± 1 | addition |
| C/C(=N/S)O[C@H](C)[C@@H](Cl)PO | 44 ± 1 | addition |
| CC(=O)NSCCC(Cl)PO | 52 ± 1 | addition |
| CC(=O)N(S)CCC(Cl)PO | 65 ± 1 | addition |

CCC(C)(CC)C(C)(C)S

| product | barrier (kcal/mol) | kind |
|---|---|---|
| C=C(C)C(C)(CC)CC.S | 65 ± 1 | loss of hydrogen sulfide |
| CC(C)=S.CCC(C)CC | 72 ± 1 |  |
| C.CCC(C)(CC)C(C)=S | 82 ± 2 | loss of methane |

O=C(O)CBr.[CH2-][S+](C)C

| product | barrier (kcal/mol) | kind |
|---|---|---|
| C[S+](C)C.O=C([O-])CBr | -13 ± 1 | hydrogen transfer between molecules |
| C[S+](C)C.[O-]/C(O)=C\Br | 12 ± 1 | hydrogen transfer between molecules |
| C[S+](C)CCC(=O)O.[Br-] | 36 ± 1 | substitution at carbon |
| CSCOC(C)(O)CBr | 46 ± 1 |  |